Partners for O=[N+]([O-])CBr: lowest calculated barriers found (gas phase, no zero-point energy; relative to the pair in contact; products in contact; closed-shell steps only; from a machine-learned potential, ±2 kJ/mol)

| partner | products | barrier (kJ/mol) | reaction energy (kJ/mol) |
|---|---|---|---|
| methanethiolate | CS.[O-][N+]([O-])=CBr | 20 | -6 |
| acetaldehyde enolate | C=CO.[O-][N+]([O-])=CBr | 9 | -6 |
| tert-butyl cation | CC(C)(C)O/[N+](O)=C/Br | 301 | -34 |
| acetate | CC(=O)O.[O-][N+]([O-])=CBr | 35 | 32 |
| nitronium | N#[O+].O=[O+]N([O-])CBr | 187 | 152 |